Loss of water, calculated barrier and reaction energy (electronic energies, gas phase; products apart; closed-shell steps only; ±0.6 kcal/mol)

barrier, reaction energy in kcal/mol
CS[C@](C)(S)[C@H](N)O → CSC(C)(S)C=N.O: 57, +15
CC(C)CC(C)SO → CC(=S)CC(C)C.O: 59, -2
C/N=C(\C)C(C)(Cl)NCO → C=NC(C)(Cl)/C(C)=N/C.O: 59, +15
C=C(C(O)N=O)N(O)CC → C=C(/N=C\C)C(O)N=O.O: 60, -24
CC(S)C(C)(C)/C=N/O → CC(S)C(C)(C)C#N.O: 61, -33
CC(=N)CCSO → CC(=N)CC=S.O: 62, +7
O[C@H]1C[C@H](C2=NC2)N1 → C1=NC(C2=NC2)C1.O: 62, +18
C=C(O)NCSC → C=C=NCSC.O: 62, +23
C=NC(O)(CN)CCC → C=N/C(=C/CC)CN.O: 65, +22
C[C@H]1NC[C@](C)(O)CO1 → C=C1CNC(C)OC1.O: 74, +17